Isomers by computed energy, kJ/mol (gas phase, no zero-point energy; best shapes found; machine-learned potential)

C/C(F)=C/CC(=O)C(C)C  0
CC(F)/C=C\C(=O)C(C)C  6 ± 3
C/C(F)=C/C=C(\O)C(C)C  26 ± 3

CC#CO/C(=C\[SiH](C)F)CBr  0
CC(=C=O)[SiH](C)/C(=C\F)CBr  7 ± 3
C[C@H]1[C]O[C@]2(CBr)[C@H](F)[Si@]12C  317 ± 3
CC#CO[C@]1(CBr)[C@H](F)[Si@H]1C  326 ± 3

C=C(C)C(C)=[NH2+]  0
CC1=C(C)[NH2+]C1  83 ± 2
C=C(N)[C+](C)C  139 ± 2
CC(=N)[C+](C)C  187 ± 2

FCCC/C(Cl)=N\C=S  0
FCC/C=C(Cl)\N=C/S  21 ± 3
FCCCC1(Cl)N=CS1  23 ± 3

O=CNCCOC=O  0
O=CC1COCON1  269 ± 2
C=C(C=O)NOCO  271 ± 2
O/C=C1\COCON1  304 ± 2
O[C@H]1[C@@H]2COCON12  344 ± 2

C=C(C=C(C)C)OC=O  0
COC(=C=C(C)C)C=O  119 ± 2
CC(C)=C=C1COCO1  123 ± 2
C=C(C)C#CCOCO  160 ± 2
C=C(C)C#COCOC  233 ± 2